Loss of propene, calculated barrier and reaction energy (electronic energies, gas phase; products apart; closed-shell steps only; machine-learned potential, ±0.5 kcal/mol)

(barrier, reaction energy; kcal/mol)
C=CCC(=N)CO>>C=CC.N#CCO  45.7  +12.9
CC(Cl)C[SiH3]>>C=CC.[SiH3]Cl  42.0  -3.2
C=C(C(=O)S)C(Br)CCC>>C/C(=C/Br)C(=O)S.C=CC  60.4  +28.7
C=C(C)OCOCBr>>C=CC.O=COCBr  100.2  0.0